[3,3] sigmatropic shift: 6 computed examples (electronic energies, gas phase; closed-shell steps only; ±0.5 kcal/mol)

barrier, reaction energy in kcal/mol
- C=C=C(BC)CC=C → C=CCCC#CBC: 33.2, -4.8
- C=CCC(C)(O)C(=C)O → C=CCC/C(O)=C(/C)O: 35.9, +2.3
- O=C=NC1(Cl)C=C1Cl → N#COC1(Cl)C=C1Cl: 50.1, +27.2
- C=CC(N)(SC)C(=C)C=N → C=C=CNC/C=C(\N)SC: 52.1, +15.7
- O=CC1CC=CC(=O)C1 → C=CC1OC=CCC1=O: 58.3, +23.2
- C#CC1CC=CC(=O)C1 → C=C1/C=C\CC=C=CO1: 59.1, +34.5